Calculated reaction energies (gas phase, no zero-point energy; reactants and products apart; ±0.8 kcal/mol)

C=C1CCC=N1.CPC1=C2[CH-][NH+]21
  CPC12CC3(CCC=N3)C3[C-]1[NH+]32   energy change -71.6 kcal/mol
  C=C1CC[C@@H]([C@]23[CH-][N+]2=C3PC)N1   energy change -44.4 kcal/mol

CSC1=CC1O.O[C@@]12S[C@@H]1[C@H]2S
  C=C(C=O)SC.O[C@@]12S[C@@H]1[C@H]2S   energy change -37.6 kcal/mol